Calculated reactions, lowest barriers found (electronic energies, gas phase; products apart; machine-learned potential, ±2 kJ/mol)

CC/C(CN)=N/NSCCl
* CCC(CN)N=N.S=CCl, activation energy 213 kJ/mol   reaction energy 89 kJ/mol

---

CC(C)CC(O)F
* CC(C)CC=O.F, activation energy 187 kJ/mol   reaction energy 47 kJ/mol
* CC(C)/C=C\O.F, activation energy 238 kJ/mol   reaction energy 82 kJ/mol
* CC(C)/C=C/O.F, activation energy 241 kJ/mol   reaction energy 84 kJ/mol
* CC(C)/C=C/F.O, activation energy 332 kJ/mol   reaction energy 94 kJ/mol
* CC(C)CC(=O)F.[H][H], activation energy 366 kJ/mol   reaction energy 58 kJ/mol
* CC(C)C.O=CF, activation energy 367 kJ/mol   reaction energy 36 kJ/mol